Isomers by computed energy, kcal/mol (electronic energies, gas phase; best shapes found; ±0.5 kcal/mol)

N=CCC(=O)C=S < C=C(O)C(=S)C=N < NC1CC(=O)C1=S
0.0, 0.2, 4.4

---

C#CCC1CCC2=C1OC=CC2 < C#CC[C@H]1CC[C@H](CC#C)C1=O < C#C/C=C/C(=O)C(CC)CC#C < C#C/C=C/CCC(C=O)CC#C < C#CCC1CCC=C1OC=C=C
0.0, 17.4, 33.2, 41.0, 41.6

---

C[C@H]1[C@H]2SC(=O)[C@@H]12 < CC(C=S)C=C=O < C=CC1C=C(O)S1 < C[C@@H]1C2=C(O)S[C@@H]21
0.0, 5.9, 13.1, 55.8

---

C=CC1=CCC(=O)O1 < C=Cc1ccc(O)o1 < C=CC(=O)CC=C=O < C=CC(=O)/C=C\C=O < O=C1CC2CC=C2O1 < O=C1CC=C=CCO1
0.0, 10.8, 22.0, 24.1, 26.7, 41.0